Addition, calculated barrier and reaction energy (gas phase, electronic energies; relative to separate molecules; closed-shell steps only; machine-learned potential)

(barrier, reaction energy; kJ/mol)
C=P.CC(=O)NCC(=O)F | CPO/C(C)=N\CC(=O)F | 154 ± 3 | -80 ± 3
C=CC(=C)OC.O=C(F)CC(F)(F)F | C/C=C(/CO/C(F)=C/C(F)(F)F)OC | 258 ± 9 | +57 ± 4
C=C(CC)CF.ON1SC1S | CC[C@H](CF)CON1S[C@H]1S | 221 ± 3 | -76 ± 3
C#CCCC(=O)F.Cl | C=C(Cl)CCC(=O)F | 163 ± 2 | -131 ± 2
C=CC(=C)C.NCCC(=O)F | C=CC(C)(C)NCCC(=O)F | 263 ± 3 | -58 ± 3
CC(=O)O.O=C(F)CC(F)(F)F | C=C(O)OC(O)(F)CC(F)(F)F | 178 ± 4 | +94 ± 4
C#CCC(=O)F.O=[O+][O-] | C#CC(OOO)C(=O)F | 102 ± 9 | -158 ± 3
C#CCC(=O)F.C=CC=C | C=CC(C)C=C=CC(=O)F | 133 ± 3 | -114 ± 3
Br.O=C(F)Cc1ccc(C(F)(F)F)cc1 | O=C(F)C[C@@H]1C=C[C@](Br)(C(F)(F)F)C=C1 | 192 ± 5 | +63 ± 4
CBC.CN(C)CC(=O)F | CB(C)OC(F)CN(C)C | 36 ± 3 | -184 ± 3